Computed activation energies (electronic energies, gas phase; closed-shell steps only; ±0.6 kcal/mol)

CCOC(NC)C(N)N

| product | barrier (kcal/mol) |
|---|---|
| C/N=C\C(N)N.CCO | 55.5 |
| CCOC(C=N)NC.N | 60.2 |
| C/N=C/C(N)N.CCO | 61.0 |
| C=C.CNC(O)C(N)N | 70.9 |
| CCOC.N=CC(N)N | 96.4 |
| CCOC(N)(CN)NC | 104.9 |